Calculated reaction path (gas phase, no zero-point energy; ±3 kJ/mol)

C=C[C@@H](Cl)[C@@](O)(F)CP → C=CC(Cl)C(=O)CP.F (loss of hydrogen fluoride)

Start (Å)
C 0.209 -0.318 2.558
C -0.390 0.167 1.473
C -0.887 -0.706 0.372
Cl -2.631 -0.386 0.123
C -0.126 -0.585 -0.963
O 1.195 -0.943 -0.789
F -0.721 -1.534 -1.792
C -0.202 0.747 -1.685
P 1.010 2.099 -1.322
H 0.366 -1.380 2.690
H 0.559 0.337 3.342
H -0.563 1.228 1.368
H -0.817 -1.754 0.664
H 1.226 -1.824 -0.406
H -0.070 0.525 -2.744
H -1.209 1.147 -1.579
H 2.186 1.334 -1.451
H 1.021 2.032 0.085

Saddle point (Å), 164 kJ/mol above the start
C 0.279 -0.192 2.629
C -0.408 0.252 1.579
C -0.844 -0.649 0.464
Cl -2.566 -0.362 0.108
C 0.027 -0.453 -0.765
O 1.166 -1.076 -0.751
F -0.579 -1.948 -1.737
C -0.169 0.693 -1.682
P 1.021 2.095 -1.365
H 0.555 -1.234 2.720
H 0.582 0.479 3.418
H -0.693 1.293 1.497
H -0.739 -1.691 0.747
H 0.596 -1.901 -1.316
H 0.044 0.349 -2.693
H -1.187 1.068 -1.643
H 2.184 1.301 -1.304
H 0.889 2.161 0.038

Product (Å), -19 kJ/mol from the start
C 0.036 -0.140 2.513
C -0.559 0.327 1.417
C -0.899 -0.560 0.268
Cl -2.649 -0.418 -0.129
C -0.155 -0.218 -1.018
O 0.497 -1.073 -1.588
F 0.731 -3.346 -0.314
C -0.230 1.180 -1.543
P 1.339 2.140 -1.233
H 0.282 -1.187 2.614
H 0.289 0.518 3.331
H -0.815 1.375 1.323
H -0.713 -1.603 0.505
H 0.694 -2.585 -0.863
H -0.362 1.144 -2.624
H -1.065 1.728 -1.110
H 2.217 1.148 -1.718
H 1.515 1.757 0.115

Bond lengths, start to saddle to product (Å; atoms in order): C5–F7 1.39, 1.88, 3.33; O6–H14 0.96, 1.15, 1.69; F7–H14 2.41, 1.25, 0.94


c1csc(C2CSCS2)c1 → S=CSC/C=C1\CC=CS1

Start (Å)
C -1.183 2.050 0.568
S 0.213 2.004 1.729
C 0.144 0.215 2.070
C -0.778 -0.478 1.069
S -2.222 0.618 0.867
C -0.115 -0.794 -0.235
C 0.939 -0.161 -0.842
C 1.275 -0.732 -2.100
C 0.472 -1.787 -2.426
S -0.692 -2.090 -1.208
H -0.818 2.045 -0.457
H -1.769 2.948 0.754
H -0.241 0.075 3.078
H 1.153 -0.189 2.006
H -1.171 -1.392 1.514
H 1.451 0.680 -0.398
H 2.077 -0.379 -2.729
H 0.509 -2.406 -3.305

Saddle point (Å), 218 kJ/mol above the start
C -0.968 1.907 0.583
S 0.277 1.936 1.805
C 0.139 0.156 2.215
C -0.709 -0.610 1.201
S -2.126 0.697 0.776
C -0.089 -0.908 -0.055
C 0.644 0.121 -0.774
C 0.844 -0.335 -2.162
C 0.242 -1.504 -2.442
S -0.577 -2.213 -1.085
H -0.062 1.081 -0.649
H -1.139 2.782 -0.024
H -0.311 0.072 3.200
H 1.152 -0.248 2.240
H -1.248 -1.437 1.657
H 1.518 0.531 -0.256
H 1.409 0.226 -2.892
H 0.245 -2.030 -3.383

Product (Å), 113 kJ/mol from the start
C -2.484 2.347 1.211
S -0.790 2.251 0.951
C -0.378 0.611 1.624
C -0.731 -0.510 0.706
S -3.486 1.270 1.899
C 0.074 -0.894 -0.291
C 1.411 -0.271 -0.639
C 1.943 -1.001 -1.835
C 1.154 -1.976 -2.292
S -0.338 -2.201 -1.402
H 1.286 0.796 -0.849
H -2.858 3.299 0.841
H -0.904 0.530 2.574
H 0.694 0.668 1.812
H -1.690 -0.986 0.856
H 2.099 -0.344 0.208
H 2.891 -0.751 -2.285
H 1.351 -2.615 -3.138

Changing bonds at start, saddle and product (Å; atoms numbered as listed): C1–H11 1.09, 1.74, 4.57; C4–S5 1.82, 1.97, 3.49; C7–H11 2.85, 1.20, 1.09


CS/C=C(\C)S → CSCC(C)=S ([1,3] hydrogen shift)

Start (Å)
C -1.841 -0.039 1.923
S -1.135 -1.017 0.582
C 0.407 -0.201 0.427
C 0.993 0.060 -0.750
C 0.389 -0.220 -2.091
S 2.610 0.755 -0.876
H -2.789 -0.503 2.186
H -1.186 -0.060 2.791
H -2.013 0.986 1.608
H 0.912 0.029 1.358
H -0.686 -0.360 -1.998
H 0.819 -1.124 -2.525
H 0.586 0.603 -2.779
H 2.883 0.778 0.433

Saddle point (Å), 225 kJ/mol above the start
C -1.549 -0.298 2.084
S -0.753 -1.133 0.699
C 0.579 -0.017 0.381
C 1.013 0.251 -0.940
C 0.260 -0.011 -2.194
S 2.647 0.727 -0.901
H -2.397 -0.910 2.380
H -0.859 -0.225 2.923
H -1.900 0.690 1.798
H 0.618 0.825 1.066
H -0.810 0.130 -2.048
H 0.422 -1.043 -2.512
H 0.640 0.633 -2.986
H 2.040 0.065 0.536

Product (Å), -2 kJ/mol from the start
C -1.130 -0.963 2.132
S -0.474 -1.207 0.474
C 0.474 0.338 0.353
C 1.125 0.448 -0.999
C 0.194 0.449 -2.173
S 2.735 0.561 -1.149
H -1.727 -1.840 2.368
H -0.323 -0.876 2.857
H -1.763 -0.079 2.172
H -0.222 1.172 0.481
H -0.611 1.169 -2.011
H -0.279 -0.531 -2.265
H 0.725 0.681 -3.089
H 1.228 0.366 1.135

Bond lengths, start to saddle to product (Å; atoms in order): S6–H14 1.34, 1.69, 2.74; C3–H14 2.66, 1.47, 1.09